[1,4] shift of a group, calculated (gas phase, no zero-point energy; closed-shell steps only; machine-learned potential)

(barrier, reaction energy; kJ/mol)
CC/C=C/N(C)OC>>CCC(C)/C=[N+](/C)[O-]  211 ± 9  -66 ± 2
NC(O)(F)C=C=C=O>>[NH2+]=C(O)C=C=C([O-])F  131 ± 3  10 ± 3
CC/C(OC)=C(\C)SC>>CC/C([O-])=C(\C)[S+](C)C  224 ± 9  44 ± 3
C=C(S)N(C)SC>>CC/C(S)=[N+](/C)[S-]  238 ± 2  -23 ± 2
CC1CNC=NS1>>CC1C/S1=N\C=N  275 ± 2  175 ± 2